Computed reactions, easiest found (electronic energies, gas phase; relative to separate molecules; from a machine-learned potential, ±0.04 eV)

Reactions of CC(Br)C(F)=S.O=CC1CPC1
1. C[C@@H](Br)[C@@H](F)SOC=C1CPC1; Ea = 1.72 eV, reaction energy 0.42 eV  (addition)
2. C[C@@H](Br)[C@H](F)SOC=C1CPC1; Ea = 1.85 eV, reaction energy 0.38 eV  (addition)